Calculated start, saddle point and product (gas phase, no zero-point energy; from a machine-learned potential, ±3 kJ/mol)

COC1OC(C)(C)N1C → C/N=C\OC.CC(C)=O (retro-[2+2] cycloaddition)

Reactant (Å):
C -1.72 -1.60 1.87
O -1.23 -0.39 1.32
C 0.14 -0.47 1.05
O 0.45 -1.27 -0.08
C 0.69 -0.05 -0.84
C -0.43 0.20 -1.82
C 2.05 -0.07 -1.49
N 0.65 0.72 0.42
C -0.06 1.97 0.52
H -2.77 -1.44 2.08
H -1.19 -1.85 2.79
H -1.61 -2.42 1.16
H 0.66 -0.82 1.94
H -0.42 -0.57 -2.59
H -0.31 1.17 -2.31
H -1.39 0.18 -1.32
H 2.26 0.90 -1.93
H 2.08 -0.82 -2.28
H 2.81 -0.30 -0.75
H -1.11 1.91 0.23
H -0.01 2.32 1.55
H 0.44 2.70 -0.11

Transition state (Å), 149 kJ/mol above it:
C -1.25 -1.30 2.86
O -1.04 -0.32 1.83
C -0.08 -0.56 0.97
O 0.14 -1.54 -0.82
C 0.47 -0.26 -1.17
C -0.50 0.34 -2.18
C 1.91 -0.12 -1.63
N 0.26 0.43 0.15
C -0.21 1.79 0.33
H -2.25 -1.69 2.74
H -1.16 -0.80 3.82
H -0.52 -2.10 2.78
H 0.57 -1.41 1.18
H -0.42 -0.26 -3.09
H -0.27 1.38 -2.44
H -1.52 0.26 -1.81
H 2.18 0.92 -1.80
H 2.03 -0.66 -2.57
H 2.58 -0.55 -0.89
H -1.24 1.91 -0.01
H -0.15 2.07 1.38
H 0.43 2.45 -0.25

Product (Å), at -22 kJ/mol:
C -1.22 -0.80 3.15
O -0.88 0.35 2.38
C -0.42 0.07 1.14
O 0.33 -2.07 -1.06
C 0.60 -1.16 -1.82
C -0.43 -0.53 -2.71
C 2.00 -0.60 -1.91
N -0.05 0.96 0.33
C -0.13 2.34 0.78
H -2.00 -1.38 2.66
H -1.59 -0.44 4.10
H -0.35 -1.43 3.32
H -0.38 -0.98 0.87
H -0.15 -0.66 -3.76
H -0.47 0.54 -2.50
H -1.40 -0.98 -2.53
H 1.98 0.40 -1.47
H 2.31 -0.51 -2.95
H 2.69 -1.23 -1.35
H -1.17 2.65 0.89
H 0.36 2.47 1.75
H 0.36 2.98 0.05

Bond lengths, start to saddle to product (Å; atoms in order): C3–O4 1.42, 2.05, 3.16; C5–N8 1.48, 1.50, 3.08